Computed reactant, transition state and product (electronic energies, gas phase; ±6 kJ/mol)

NC[C@@]12C[C@@H]1CO[C@H]2F → C[C@@H]1CO[C@@H](F)/C1=C\N

Reactant (Å):
N 1.4 -0.9 2.1
C 1.5 -0.4 0.8
C 0.2 0.0 0.2
C -0.4 1.4 0.4
C 0.0 1.0 -1.0
C -1.0 0.4 -1.9
O -1.7 -0.5 -1.1
C -0.9 -1.0 -0.2
F -0.2 -2.1 -0.7
H 0.9 -1.8 2.1
H 0.8 -0.3 2.7
H 2.0 -1.1 0.2
H 2.1 0.5 0.8
H 0.2 2.1 0.9
H -1.5 1.5 0.6
H 0.9 1.5 -1.4
H -0.6 -0.0 -2.8
H -1.8 1.2 -2.2
H -1.4 -1.4 0.7

Transition state (Å), 335 kJ/mol above it:
N 1.2 -1.1 2.2
C 1.3 -0.3 1.0
C 0.3 -0.5 -0.1
C 0.2 1.9 0.0
C 0.2 0.7 -0.9
C -1.2 0.5 -1.6
O -1.9 -0.4 -0.7
C -0.9 -1.2 -0.2
F -0.8 -2.4 -1.0
H 1.8 -1.9 2.2
H 0.2 -1.3 2.4
H 2.3 -0.3 0.7
H 1.1 0.9 1.1
H 0.4 2.9 -0.4
H -0.6 1.9 0.8
H 1.0 0.8 -1.7
H -1.0 0.0 -2.6
H -1.7 1.4 -1.7
H -1.4 -1.6 0.8

Product (Å), at -38 kJ/mol:
N 1.3 -2.0 1.6
C 1.3 -0.9 0.8
C 0.3 -0.4 0.2
C 0.1 2.1 0.1
C 0.2 0.8 -0.7
C -1.1 0.5 -1.5
O -1.9 -0.1 -0.5
C -1.1 -1.0 0.2
F -1.1 -2.3 -0.3
H 2.2 -2.4 1.7
H 0.6 -2.7 1.4
H 2.3 -0.4 0.7
H 1.0 2.3 0.7
H 0.0 3.0 -0.6
H -0.8 2.1 0.7
H 1.1 0.9 -1.4
H -0.9 -0.1 -2.3
H -1.6 1.4 -1.8
H -1.5 -1.1 1.2

Bond lengths, start to saddle to product (Å; atoms in order): C2–H13 1.09, 1.22, 3.18; C3–C4 1.50, 2.42, 2.53; C4–H13 2.73, 1.76, 1.09